Loss of hydrogen chloride, calculated (gas phase, no zero-point energy; products apart; closed-shell steps only; machine-learned potential, ±0.6 kcal/mol)

barrier, reaction energy in kcal/mol
O=C=CC(Cl)C(=O)F → Cl.O=C=C=CC(=O)F: 50.4, 29.7
COC(Cl)(C=O)SC → COC(=C=O)SC.Cl: 46.4, 24.8
CCC(C)Cl → C=CCC.Cl: 55.4, 22.1
C/C=C(/C)C(C)(Cl)CF → C=C/C(C)=C(/C)CF.Cl: 43.9, 14.9
C[C@H]1CCC(=O)[C@@H]1Cl → CC1=CC(=O)CC1.Cl: 57.9, 8.1
N/C(Cl)=C/SCCP → Cl.N=C=CSCCP: 47.6, 22.2
C/C=C(/N)C(N)(F)Cl → C=C/C(N)=C(/N)F.Cl: 31.6, 17.2
CCOC(=O)C(Cl)CC → C/C=C/C(=O)OCC.Cl: 59.9, 13.5